Isomers by computed energy, kcal/mol (gas phase, no zero-point energy; best shapes found; machine-learned potential, ±0.7 kcal/mol)

CC1(C(=O)Cl)CCC(=O)O1  0
CC1(C(=O)Cl)CC(=O)CO1  19
C[C@@]1(C(=O)Cl)C[C@H]2O[C@H]2O1  39

C[C@@H]1CO[C@](C)(O)CN1  0
CC(=O)CNC(C)CO  9
C=CCOC(C)(O)CN  21
C[C@@H]1[CH-]O[C@](C)(O)C[NH2+]1  65

CC(=O)CC(=O)/N=C\CC#N  0
CC(=O)C/C(O)=N/C=C/C#N  4
C=C(O)CC(=O)/N=C\CC#N  12

[N-]=[N+]=NC(=O)c1ccc(S)cc1  0
Sc1ccc(-c2nnno2)cc1  14
[N-]=[N+]=NC(=O)C1=CCC(=S)C=C1  25
[N-]=[N+]=NC1C=C(S)C=CC1=C=O  48

C=C(C)CC(N=C=O)C(F)(F)F  0
C=C(C)CC(=O)/N=C/C(F)(F)F  18
C=C(C)/C=C(O)\N=C\C(F)(F)F  27

OB(O)c1ccc([SiH3])cc1  0
OB1O[C@]12C=C[C@H]([SiH3])C=C2  62
OB1OC12C=CC([SiH3])=CC2  63

CC(C)=CCCl  0
CC(C)/C=C/Cl  2
C[C@@H]1C[C@H]1CCl  7

C=C1CCCOC1(F)CC#N  0
C/C(CCC=O)=C(/F)CC#N  11
N#CC/C(F)=C1/CCCOC1  11
C=CCC(=C)C(O)(F)CC#N  13
C=C1CCCOC1(F)C=C=N  27

CN[C@@H](S)O[C@@H](C)[SiH3]  0
C[NH2+][C@@H]([S-])O[C@@H](C)[SiH3]  15
CN[C@@H](S)[OH+][C@@H](C)[SiH2-]  66

CN/C(C)=C(\C=N)COC  0
C/N=C(\C)C1(COC)CN1  19
C=C(NC)C1(COC)CN1  21
C=[NH+][C-](COC)/C(C)=N/C  29